[R]C(C=C)SC#N ([3,3] sigmatropic shift): computed barriers against R (gas phase, electronic energies; lowest routes found; machine-learned potential)

R = 4-methoxyphenyl: C=CC(SC#N)c1ccc(OC)cc1 → COc1ccc(/C=C/CN=C=S)cc1

| R | barrier (kJ/mol) | reaction energy (kJ/mol) |
|---|---|---|
| dimethylamino | 35 ± 3 | -33 ± 3 |
| amino | 61 ± 2 | -27 ± 2 |
| methoxy | 75 ± 2 | -24 ± 2 |
| 2-furyl | 79 ± 3 | -36 ± 3 |
| acetamido | 80 ± 3 | -25 ± 3 |
| 2-thienyl | 82 ± 3 | -32 ± 3 |
| phenoxy | 82 ± 4 | -24 ± 4 |
| hydroxy | 84 ± 2 | -22 ± 2 |
| vinyl | 85 ± 2 | -33 ± 2 |
| methylthio | 85 ± 2 | -28 ± 2 |
| 4-methoxyphenyl | 86 ± 4 | -24 ± 4 |
| 4-methylphenyl | 87 ± 4 | -25 ± 4 |
| 4-chlorophenyl | 87 ± 4 | -27 ± 4 |
| propynyl | 88 ± 3 | -31 ± 3 |
| 4-(trifluoromethyl)phenyl | 88 ± 5 | -28 ± 5 |
| phenyl | 88 ± 4 | -25 ± 4 |
| ethynyl | 89 ± 2 | -35 ± 2 |
| 4-pyridyl | 89 ± 4 | -28 ± 4 |
| isopropenyl | 90 ± 3 | -34 ± 3 |
| cyano | 90 ± 2 | -43 ± 2 |
| trifluoromethoxy | 92 ± 3 | -26 ± 3 |
| methoxycarbonyl | 93 ± 3 | -33 ± 3 |
| dimethylphosphino | 94 ± 3 | -14 ± 3 |
| carboxy | 94 ± 3 | -31 ± 3 |
| mercapto | 94 ± 2 | -22 ± 2 |
| cyclopropyl | 94 ± 3 | -15 ± 3 |
| oxiranyl | 96 ± 3 | -19 ± 3 |
| tert-butyl | 97 ± 3 | -17 ± 3 |
| silyl | 98 ± 2 | -22 ± 2 |
| acetyl | 98 ± 3 | -25 ± 3 |
| cyclobutyl | 99 ± 3 | -14 ± 3 |
| isopropyl | 99 ± 3 | -16 ± 3 |
| carbamoyl | 100 ± 3 | -19 ± 3 |
| allyl | 101 ± 3 | -10 ± 3 |
| trifluoromethyl | 101 ± 3 | -29 ± 3 |
| trimethylsilyl | 101 ± 3 | -13 ± 3 |
| fluoro | 101 ± 2 | -18 ± 2 |
| methyl | 101 ± 2 | -14 ± 2 |
| chloro | 101 ± 2 | -22 ± 2 |
| benzyl | 102 ± 4 | -13 ± 4 |
| cyanomethyl | 102 ± 3 | -22 ± 3 |
| fluoromethyl | 103 ± 2 | -18 ± 2 |
| chloromethyl | 105 ± 2 | -17 ± 2 |
| aminomethyl | 106 ± 2 | -10 ± 2 |
| 2-hydroxyethyl | 107 ± 3 | -9 ± 3 |
| bromo | 107 ± 2 | -17 ± 2 |
| H | 107 ± 2 | -12 ± 2 |
| dihydroxyboryl | 108 ± 3 | -7 ± 3 |
| methoxymethyl | 108 ± 3 | -9 ± 3 |
| hydroxymethyl | 109 ± 2 | -9 ± 2 |
| methylsulfinyl | 111 ± 3 | -26 ± 3 |